Calculated reactions, lowest barriers found (electronic energies, gas phase; products apart; closed-shell steps only; machine-learned potential)

Start: c1ccc(Cc2ccco2)cc1
  C1=C[C@@H]2[C@H](C=C1)[C@@H]2c1ccco1   activation energy 76.3 ± 2.1 kcal/mol, ΔE = 37.4 ± 0.5 kcal/mol
  C1=CC/C(=C/c2ccco2)C=C1   activation energy 88.3 ± 0.5 kcal/mol, ΔE = 28.1 ± 0.5 kcal/mol  ([1,3] hydrogen shift)
  C1=CC/C(=C\c2ccco2)C=C1   activation energy 95.5 ± 0.5 kcal/mol, ΔE = 25.1 ± 0.5 kcal/mol  (hydrogen shift)
  C1=CC2C(=CC1)Cc1occc12   activation energy 95.5 ± 0.6 kcal/mol, ΔE = 28.3 ± 0.5 kcal/mol

Start: OC(Oc1ccccc1)c1ccccc1
  O=Cc1ccccc1.Oc1ccccc1   activation energy 44.3 ± 0.6 kcal/mol, ΔE = 7.5 ± 0.6 kcal/mol

Start: c1ccc(Cc2ccccc2)cc1
  C1=C[C@@H]2[C@H](C=C1)[C@H]2c1ccccc1   activation energy 86.8 ± 2.1 kcal/mol, ΔE = 34.5 ± 0.5 kcal/mol
  C1=CC/C(=C/c2ccccc2)C=C1   activation energy 88.2 ± 0.6 kcal/mol, ΔE = 29.5 ± 0.5 kcal/mol  ([1,3] hydrogen shift)
  C1=CC2C(=CC1)Cc1ccccc12   activation energy 89.9 ± 0.7 kcal/mol, ΔE = 17.8 ± 0.5 kcal/mol
  C1=CC/C(=C\c2ccccc2)C=C1   activation energy 95.0 ± 0.6 kcal/mol, ΔE = 29.6 ± 0.5 kcal/mol  (hydrogen shift)
  C1=C[C@@H]2[C@H]3C=C[C@@H]4C(=C3)CC(=C1)[C@H]24   activation energy 95.6 ± 0.7 kcal/mol, ΔE = 76.0 ± 0.7 kcal/mol
  C1=CC2C=C(C1)Cc1ccccc12   activation energy 106.1 ± 0.5 kcal/mol, ΔE = 62.7 ± 0.6 kcal/mol

Start: OC(Br)c1ccccc1
  Br.O=Cc1ccccc1   activation energy 22.4 ± 0.6 kcal/mol, ΔE = 8.5 ± 0.7 kcal/mol  (loss of hydrogen bromide)
  O=CC1(Br)C=CC=CC1   activation energy 62.5 ± 0.7 kcal/mol, ΔE = 24.7 ± 0.6 kcal/mol

Start: O=C(O)CC([SiH3])c1ccccc1
  O=C1C[C@@H]([SiH3])[C@@]2(C=CC=CC2)O1   activation energy 68.5 ± 0.9 kcal/mol, ΔE = 26.0 ± 0.8 kcal/mol
  O.O=C=CC([SiH3])c1ccccc1   activation energy 79.6 ± 0.8 kcal/mol, ΔE = 38.5 ± 0.8 kcal/mol  (loss of water)
  O=C1C[C@@H]([SiH3])[C@@H]2C=CC=C[C@H]2O1   activation energy 82.0 ± 0.8 kcal/mol, ΔE = 32.3 ± 0.8 kcal/mol

Start: CC(=O)NC(CN)c1ccccc1
  C=C1N[C@@H](CN)[C@]2(C=CC=CC2)O1   activation energy 81.2 ± 0.9 kcal/mol, ΔE = 48.7 ± 0.9 kcal/mol
  CC(=O)N[C@@H]1CN[C@H]2C=CC=C[C@@H]21   activation energy 85.5 ± 0.9 kcal/mol, ΔE = 30.0 ± 0.9 kcal/mol
  C.NCC(N=C=O)c1ccccc1   activation energy 88.1 ± 0.9 kcal/mol, ΔE = 16.5 ± 0.9 kcal/mol  (loss of methane)